Loss of methane: 10 computed examples (electronic energies, gas phase; products apart; closed-shell steps only; machine-learned potential)

(reaction energy, barrier; kcal/mol)
CC/C=C(\N)C(C)C → C.C=CC(=N)C(C)C: 16.3 ± 0.6, 69.6 ± 0.6
CC(=O)C(S)CF → C.O=C1SC1CF: 25.8 ± 0.5, 72.9 ± 0.5
CC(C)=C=C(N)F → C.CC#CC(=N)F: 9.7 ± 0.5, 76.2 ± 0.5
CCN([SiH3])CC → C.[CH2-]/[N+]([SiH3])=C\C: 45.5 ± 0.5, 85.6 ± 0.4
CC(=O)NC1C=CC=C1 → C.O=C=NC1C=CC=C1: 16.9 ± 0.6, 86.7 ± 0.6
CC[C@H](Cl)[C@@H](C=N)OC → C.CCC(Cl)C(=O)C=N: -2.1 ± 0.6, 91.3 ± 2.1
CCC(=C=NC)C(C)O → C.CCC(=C=NC)C=O: 4.7 ± 0.6, 91.9 ± 0.6
COC(=O)C1(C(C)=N)CCC1 → C.COC(=O)C1(C#N)CCC1: 6.5 ± 0.8, 99.2 ± 0.8
CCNC(C)NOCC → C.CC/N=C/NOCC: 10.6 ± 0.6, 99.4 ± 0.6
CCC(C)(CCF)NC(C)C → C.C/C=N/C(C)(CC)CCF: 10.2 ± 0.8, 101.5 ± 0.8